Lowest calculated barriers found (electronic energies, gas phase; products apart; closed-shell steps only; from a machine-learned potential)

**C=C/C=C1\NCCC1F**

| product | barrier (kcal/mol) | reaction energy (kcal/mol) |
|---|---|---|
| C/C=C\C1=NCCC1F | 28.2 ± 0.6 | -3.0 ± 0.6 |
| C=C/C=C1/C=CCN1.F | 59.1 ± 0.6 | +8.7 ± 0.6 |
| C=C[CH-]C1=C(F)CC[NH2+]1 | 87.8 ± 0.6 | +58.4 ± 0.7 |
| C/C=C/C1=C(F)CCN1 | 88.8 ± 0.6 | +3.9 ± 0.6 |

**C=CC(=C=N)C(=O)Cl**

| product | barrier (kcal/mol) | reaction energy (kcal/mol) |
|---|---|---|
| C=CC1=C(Cl)OC1=N | 27.7 ± 0.6 | +20.9 ± 0.6 |
| N=C1CC=C1C(=O)Cl | 36.8 ± 0.6 | +1.7 ± 0.6 |
| C=CC(=C=O)C#N.Cl | 37.1 ± 0.6 | +6.6 ± 0.6 |
| C/C=C(\C#N)C(=O)Cl | 38.2 ± 0.6 | -21.8 ± 0.6 |
| C=CC1(C(=O)Cl)C=N1 | 59.4 ± 0.6 | +20.8 ± 0.6 |
| O=C(Cl)C1=CCN=C1 | 61.0 ± 0.6 | -21.3 ± 0.6 |
| C=Cc1cnoc1Cl | 67.2 ± 2.1 | +13.7 ± 0.6 |

**C1CC12OP2**

| product | barrier (kcal/mol) | reaction energy (kcal/mol) |
|---|---|---|
| [O-][PH+]=C1CC1 | 37.8 ± 2.0 | -7.6 ± 0.4 |
| C=C.O=C=P | 43.0 ± 2.0 | -9.1 ± 0.4 |
| O=C1CCP1 | 45.5 ± 0.4 | -28.4 ± 0.3 |
| CCC1=PO1 | 62.1 ± 2.0 | -1.3 ± 0.3 |

**C=CC/N=C/NO**

| product | barrier (kcal/mol) | reaction energy (kcal/mol) |
|---|---|---|
| C=CCN/C=N/O | 47.8 ± 0.5 | -6.0 ± 0.5 |
| C=CCN/C=N\O | 51.1 ± 0.5 | -9.8 ± 0.5 |
| CC1CN1/C=N\O | 65.9 ± 0.5 | +4.4 ± 0.5 |
| ONC1CCC=N1 | 66.5 ± 0.5 | -17.4 ± 0.5 |
| C#C.C=NCNO | 78.4 ± 0.5 | +49.2 ± 0.5 |

**CCC1(F)ONC=C1S**

| product | barrier (kcal/mol) | reaction energy (kcal/mol) |
|---|---|---|
| CCC(=O)C(F)(S)C=N | 38.6 ± 2.1 | -25.6 ± 0.7 |
| CCC1(F)O[N-]CC1=[SH+] | 60.4 ± 0.6 | +47.5 ± 2.1 |
| F[C@@]12CC[C@]1(S)CNO2 | 72.2 ± 2.1 | +8.1 ± 0.6 |
| CCC1(F)ON=CC1=S.[H][H] | 84.3 ± 0.6 | +23.0 ± 0.6 |

**C=NC1C[SiH2]CS1**

| product | barrier (kcal/mol) | reaction energy (kcal/mol) |
|---|---|---|
| C=CSC[SiH2]N=C | 49.3 ± 0.5 | +8.8 ± 0.5 |
| C=N[C@@H]1C[Si@@H](C)S1 | 78.6 ± 0.5 | -13.4 ± 0.5 |
| C1[SiH2][C@@H]2CN[C@H]1S2 | 102.6 ± 0.5 | -9.4 ± 0.5 |